Calculated relative energies of isomers, kcal/mol (gas phase, electronic energies; best shapes found; from a machine-learned potential, ±0.7 kcal/mol)

BN(C)C(CS)(OC)OC < C/N=C(\[BH2-][SH+]COC)OC < CON(C)C1(OC)[BH2-][SH+]C1
0.0, 29.8, 65.2